[4+2] cycloaddition, calculated (electronic energies, gas phase; relative to separate molecules; from a machine-learned potential)

barrier, reaction energy in kcal/mol
N#CCCN.c1cc[nH]c1>>NCCC1=N[C@H]2C=C[C@@H]1N2  40.3 ± 0.7  +23.6 ± 0.7
O=C/C=C/c1ccco1.c1c[nH]cn1>>C1=N[C@H]2N[C@@H]1O[C@H]2/C=C/c1ccco1  33.8 ± 1.0  +16.6 ± 1.0
C=P.O=C/C=C/C1CC1>>C1=CC(C2CC2)CPO1  12.3 ± 0.6  -42.3 ± 0.6
C=COC.O=C/C=C\CCO>>CO[C@H]1COC=C[C@H]1CCO  41.4 ± 0.4  -23.5 ± 0.5
C=CC(=C)C.O=C/C=C/C(=O)O>>CC1=CC[C@H](C=O)[C@@H](C(=O)O)C1  16.2 ± 0.5  -43.4 ± 0.5
C1=CCC=C1.O=C/C=C/CC(=O)O>>O=C[C@H]1[C@H](CC(=O)O)[C@H]2C=C[C@@H]1C2  14.4 ± 0.5  -26.1 ± 0.5
C=C/C=C/OC.C=CC/C=C/C=O>>C=CC[C@@H]1[C@H](OC)C=CC[C@H]1C=O  20.6 ± 0.5  -35.2 ± 0.5
C=CC(=C)OC.O=C/C=C/CF>>COC1=CC[C@H](C=O)[C@@H](CF)C1  16.9 ± 0.8  -42.3 ± 0.8
C1=CCC=C1.O=C/C=C\O>>O=C[C@H]1[C@@H](O)[C@@H]2C=C[C@H]1C2  11.1 ± 0.4  -23.4 ± 0.4
C=C/C=C/OC.O=C/C=C\CCl>>CO[C@H]1C=CC[C@@H](CCl)[C@H]1C=O  15.8 ± 0.8  -40.2 ± 0.8
C=CC=C.NCc1ccccc1>>C=C[C@H]1C[C@@]2(CN)C=C[C@@H]1C=C2  35.7 ± 0.9  +4.8 ± 0.9
C1=CCC=C1.O=C/C=C\Br>>O=C[C@H]1[C@@H](Br)[C@H]2C=C[C@@H]1C2  16.4 ± 0.7  -28.4 ± 0.7
Nc1ccccc1.O=C/C=C\C(=O)O>>NC1=C[C@H]2C=C[C@@H]1[C@@H](C=O)[C@H]2C(=O)O  28.9 ± 1.0  -0.3 ± 1.0
C#N.O=C/C=C/c1ccccc1>>O=C[C@H]1C=C2C=CC=C[C@H]2C=N1  41.7 ± 0.9  +9.2 ± 0.9